Calculated reactions, lowest barriers found (electronic energies, gas phase; reactants and products apart; closed-shell steps only; ±0.6 kcal/mol)

Reactions of CC#CCC(=O)NO
  C=C=CC.O=C=NO   Ea = 62.0 kcal/mol, energy change 33.2 kcal/mol
  CC#C/C=C(/O)NO   Ea = 64.8 kcal/mol, energy change 17.5 kcal/mol  ([1,3] hydrogen shift)
  CC1=CC1C(=O)NO   Ea = 74.4 kcal/mol, energy change 17.0 kcal/mol

* * *

Reactions of CSN(C)S.FC1C=CON1
  CSN(C)S[C@H]1C[C@@H](F)NO1   Ea = 33.5 kcal/mol, energy change -22.1 kcal/mol  (addition)
  CSN(C)S[C@H]1CON[C@H]1F   Ea = 41.7 kcal/mol, energy change -18.1 kcal/mol  (addition)

* * *

Reactions of NC1(C=O)CCO1
  C=C(N)C=O.C=O   Ea = 40.9 kcal/mol, energy change 8.0 kcal/mol  (retro-[2+2] cycloaddition)